Isomers by computed energy, eV (gas phase, no zero-point energy; best shapes found)

CC(=O)c1cncs1  0.00
C=C(O)c1cncs1  0.56 ± 0.02
CC(=O)C=C=NC=S  1.87 ± 0.02
O=C1CC12C=NCS2  2.23 ± 0.02
C=C([O-])C1=[S+]C=NC1  2.66 ± 0.09
CC(=O)C1[C]N=CS1  3.21 ± 0.09

CC(N)(S)CC#N  0.00
CC1(N)CC(=N)S1  0.26 ± 0.02
CC([NH3+])([S-])CC#N  0.83 ± 0.02

CC1=CC2=C(S[C@@H]1C)S[C@H]2N  0.00
C/C=C(C)\C=C1/C(=S)SC1N  0.36 ± 0.03
C=C/C(C)=C\[C@H]1C(=S)S[C@@H]1N  0.48 ± 0.03
C[C@H]1C/C1=C\[C@H]1C(=S)S[C@H]1N  1.32 ± 0.03

C=C(OC)C(O)C=C(C)C  0.00
CO[C@]1(C)O[C@H]1C=C(C)C  0.23 ± 0.02
CO[C@]12CC(C)(C)[C@H]1[C@H]2O  0.70 ± 0.02